Calculated reactions (gas phase, no zero-point energy; relative to separate molecules; ±0.6 kcal/mol)

{"reactant": "CNC.CS(=O)C=O", "reactions_kcal_mol": [{"product": "CN(C)C(O)S(C)=O", "barrier": 13, "type": "addition"}]}